Isomers, calculated energies in kcal/mol (gas phase, electronic energies; best shapes found; from a machine-learned potential)

C=CO[Si](O)(C=C)C(F)=S < C=C[Si]1(C(F)=S)OCCO1 < C=CO[Si@]1(C=C)O[C@]1(F)S < C=CO[Si@]1(C(F)=S)O[C@H]1C
0.0, 1.1 ± 0.7, 33.3 ± 0.7, 35.1 ± 0.7

CC1(CN)CCN([SiH2]CO)C1 < C=C(CN)CCN(C)[SiH2]CO < C/C(=C/CN(C)[SiH2]CO)CN
0.0, 18.3 ± 0.8, 19.8 ± 0.8

FCC(=S)Cl < FC1(Cl)CS1 < F/C=C(/S)Cl < C=C(Cl)SF
0.0, 4.1 ± 0.3, 5.7 ± 0.3, 15.1 ± 0.3

C=C(O)C(=O)C(=O)F < O=C1CC(O)(F)C1=O < C=C1OC(O)(F)C1=O < O=C(F)C1(O)CC1=O < O=C(F)C1=C(O)CO1
0.0, 16.8 ± 0.6, 20.4 ± 0.6, 25.4 ± 0.6, 26.1 ± 0.6

C=C1OC(C)=CN1N=C=O < N#COCC1=N[C@@H]2C[C@@H]2O1 < C=C1OC=C(C)N1N=C=O < C=C1COC(=C)N1N=C=O < C=C1O[C@H]2C[C@H]2N1N=C=O < C=C(O)N(N=C=O)C1C=C1
0.0, 0.5 ± 0.7, 0.6 ± 0.7, 2.3 ± 0.7, 16.0 ± 0.7, 44.7 ± 0.7

COCn1cccc1 < C1=CC2COCN2C1 < COCC1C=CC=N1
0.0, 9.6 ± 0.6, 12.9 ± 0.6